Loss of hydrogen fluoride, calculated barrier (electronic energies, gas phase; closed-shell steps only; ±3 kJ/mol)

(barrier; kJ/mol)
C=C=C(C)/C(C)=C(/F)S | C=C=C(C)C(C)=C=S.F | 207
C/C(F)=N/C1=CCOC1C | C=C=NC1=CCOC1C.F | 226
CC(C)CC(F)=S | CC1CC(=S)C1.F | 349
CC/C(N=O)=C(F)/C=N/C | CCC(=C=C=NC)N=O.F | 384